Easiest reactions found, calculated (gas phase, electronic energies; reactants and products apart; closed-shell steps only)

reactant: C=[N+](C)[O-].CC(=O)NC1=CCC1
product: CN1COC(C)(NC2=CCC2)O1
reaction energy: -4 ± 1 kcal/mol
barrier: 19 ± 1 kcal/mol

reactant: CSc1cccnc1CF
product: C.F/C=C1\N=CC=CC1=S
reaction energy: 35 ± 1 kcal/mol
barrier: 76 ± 1 kcal/mol

reactant: CSc1cccnc1CF
product: C.F/C=C1/N=CC=CC1=S
reaction energy: 36 ± 1 kcal/mol
barrier: 79 ± 2 kcal/mol

reactant: OC1=CCC1.Oc1ccccc1
product: O=C1CC[C@H]1[C@H]1C=C(O)C=CC1
reaction energy: -6 ± 1 kcal/mol
barrier: 39 ± 1 kcal/mol

reactant: OC1=CCC1.Oc1ccccc1
product: O=C1CC[C@H]1[C@@]1(O)C=CC=CC1
reaction energy: -5 ± 1 kcal/mol
barrier: 42 ± 1 kcal/mol

reactant: OC1=CCC1.Oc1ccccc1
product: O=C1CC[C@H]1[C@@H]1C=CC(O)=CC1
reaction energy: -5 ± 1 kcal/mol
barrier: 44 ± 1 kcal/mol

reactant: OC1=CCC1.Oc1ccccc1
product: OC1=CC=CC[C@@H]1[C@@H]1CC=C1O
reaction energy: 8 ± 1 kcal/mol
barrier: 51 ± 1 kcal/mol

reactant: OC1=CCC1.Oc1ccccc1
product: OC1=CC[C@H]1[C@@H]1C=CC=C[C@H]1O
reaction energy: 12 ± 1 kcal/mol
barrier: 57 ± 1 kcal/mol

reactant: CC(=O)C1=CCC1.CN
product: CN[C@H]1CC[C@@H]1C(C)=O
reaction energy: -23 ± 1 kcal/mol
barrier: 36 ± 1 kcal/mol

reactant: CC(=O)C1=CCC1.CN
product: CNC1(C(C)=O)CCC1
reaction energy: -22 ± 1 kcal/mol
barrier: 49 ± 1 kcal/mol

reactant: CC(=O)C1=CCC1.CN
product: CC(=O)[C@]1(C)CC[C@H]1N
reaction energy: -30 ± 1 kcal/mol
barrier: 62 ± 1 kcal/mol

reactant: CC(=O)C1=CCC1.CN
product: C.CNC(=O)C1=CCC1
reaction energy: -16 ± 1 kcal/mol
barrier: 67 ± 1 kcal/mol